[1,5] hydrogen shift, calculated (gas phase, no zero-point energy; closed-shell steps only)

barrier, reaction energy in kcal/mol
C=C(CC#N)CC[O-] → C=C([CH-]C#N)CCO: 1.1 ± 0.6, -11.7 ± 0.6
C=C(C)CC[O-] → C=C([CH2-])CCO: 11.2 ± 0.2, 6.1 ± 0.3
C=C(CC[O-])C(F)F → C=C(CCO)[C-](F)F: 12.7 ± 0.6, 10.8 ± 0.6
C=C(CC[O-])c1ccc(F)cc1 → [CH-]=C(CCO)c1ccc(F)cc1: 15.4 ± 0.9, 13.6 ± 0.8
C=CCC([O-])Cc1ccccc1 → C=CCC(O)Cc1[c-]cccc1: 17.3 ± 0.5, 16.4 ± 0.5
CC/C(SN)=C(\Cl)N=O → C/C=C(SN)/C(Cl)=N/O: 73.2 ± 0.6, -13.0 ± 0.6